Easiest reactions found, calculated (gas phase, no zero-point energy; relative to the pair in contact; products in contact; machine-learned potential, ±2 kJ/mol)

From C=[O+]C.O=C(Cl)CO

| product | reaction energy (kJ/mol) | barrier (kJ/mol) |
|---|---|---|
| C/[O+]=C(\Cl)CO.C=O | 21 | 211 |